Easiest reactions found, calculated (electronic energies, gas phase; reactants and products apart; closed-shell steps only; from a machine-learned potential)

**CCN1CC(C)(OCNC)C1**
1. C=NC.CCN1CC(C)(O)C1; activation energy 237 ± 3 kJ/mol; ΔE 59 ± 3 kJ/mol
2. C=C(C)OCNC.C=NCC; activation energy 313 ± 9 kJ/mol; ΔE 43 ± 3 kJ/mol  (retro-[2+2] cycloaddition)
3. CCN1CC(C)C1.CNC=O; activation energy 407 ± 9 kJ/mol; ΔE -36 ± 3 kJ/mol

---

**CC#C/N=C(/O)[SiH3]**
1. CC#CNC(=O)[SiH3]; activation energy 144 ± 2 kJ/mol; ΔE -26 ± 2 kJ/mol  ([1,3] hydrogen shift)
2. CC=C=NC(O)=[SiH2]; activation energy 181 ± 2 kJ/mol; ΔE 95 ± 2 kJ/mol  ([1,5] hydrogen shift)
3. CC([SiH3])=C=N[C]O; activation energy 213 ± 2 kJ/mol; ΔE 119 ± 2 kJ/mol  ([1,4] shift of a group)

---

**CC(F)=C=C(N)CCl**
1. CC#CC(=N)CCl.F; activation energy 125 ± 2 kJ/mol; ΔE 38 ± 2 kJ/mol  (loss of hydrogen fluoride)
2. CC#C/C(N)=C/Cl.F; activation energy 174 ± 2 kJ/mol; ΔE 34 ± 2 kJ/mol  (loss of hydrogen fluoride)
3. C/C(F)=C/C(=N)CCl; activation energy 185 ± 2 kJ/mol; ΔE -81 ± 2 kJ/mol  ([1,3] hydrogen shift)
4. C/C(F)=C1\CC1=N.Cl; activation energy 195 ± 2 kJ/mol; ΔE 124 ± 2 kJ/mol  (loss of hydrogen chloride)
5. CC1(F)[C-]=C(CCl)[NH2+]1; activation energy 227 ± 2 kJ/mol; ΔE 216 ± 2 kJ/mol  (ring closure (ring of 4))
6. C=C(N)/C(Cl)=C(\C)F; activation energy 241 ± 9 kJ/mol; ΔE -56 ± 2 kJ/mol  ([1,3] shift of a group)
7. C=C(F)/[C-]=C(\[NH3+])CCl; activation energy 247 ± 2 kJ/mol; ΔE 201 ± 2 kJ/mol  ([1,5] hydrogen shift)

---

**N=C1[C@H](N)[C@@H]2NC[C@H]12**
1. [NH-]C1=CC[NH+]=CC1N; activation energy 119 ± 2 kJ/mol; ΔE 68 ± 9 kJ/mol  (ring opening)

---

**CC1(F)NCN1.CP/C=C/CO**
1. CPC[C@H](CO)N1CN[C@]1(C)F; activation energy 224 ± 4 kJ/mol; ΔE -84 ± 4 kJ/mol  (addition)
2. CP[C@H](CCO)N1CN[C@@]1(C)F; activation energy 260 ± 9 kJ/mol; ΔE -85 ± 4 kJ/mol  (addition)

---

**NNC(N)=C=O.OC1(F)C=NC1**
1. N/N=C(/N)C(=O)[C@H]1NC[C@]1(O)F; activation energy 43 ± 4 kJ/mol; ΔE -233 ± 4 kJ/mol  (addition)
2. N[NH2+]/C(N)=C(/[O-])C1=NCC1(O)F; activation energy 117 ± 4 kJ/mol; ΔE -95 ± 4 kJ/mol  (addition)

---

**C=C(C#N)CC(=N)S**
1. CC1(C#N)CC(=N)S1; activation energy 208 ± 9 kJ/mol; ΔE -17 ± 2 kJ/mol
2. C=C(C#N)CC#N.S; activation energy 248 ± 2 kJ/mol; ΔE 28 ± 2 kJ/mol  (loss of hydrogen sulfide)
3. N=C=C1CSC(=N)C1; activation energy 250 ± 3 kJ/mol; ΔE 38 ± 2 kJ/mol
4. N#CC1CSC(=N)C1; activation energy 257 ± 2 kJ/mol; ΔE -77 ± 2 kJ/mol
5. C=C(C)C#N.N=C=S; activation energy 334 ± 2 kJ/mol; ΔE 14 ± 2 kJ/mol

---

**CC1=CC=C=C1.CCC(O)(O)F**
1. CC[C@](O)(F)O[C@@]1(C)C=C=CC1; activation energy 169 ± 9 kJ/mol; ΔE -64 ± 9 kJ/mol  (addition)

---

**C/C=N\C=C\OC(C)C**
1. C/C=N\C=C\O.C=CC; activation energy 276 ± 3 kJ/mol; ΔE 81 ± 3 kJ/mol  (loss of propene)
2. C[C]N/C=C/OC(C)C; activation energy 346 ± 3 kJ/mol; ΔE 152 ± 3 kJ/mol  ([1,2] hydrogen shift)

---

**C=C(F)CNNCN**
1. C=C(C)F.N=NCN; activation energy 182 ± 3 kJ/mol; ΔE 39 ± 2 kJ/mol
2. C=NNCC(=C)F.N; activation energy 238 ± 2 kJ/mol; ΔE 33 ± 2 kJ/mol  (loss of ammonia)
3. C=C(F)C=N.NCN; activation energy 248 ± 2 kJ/mol; ΔE -38 ± 2 kJ/mol
4. C=C(F)CN.N=CN; activation energy 329 ± 2 kJ/mol; ΔE -77 ± 2 kJ/mol

---

**CCN(C)C1NO1**
1. CCN(C)/C=[NH+]/[O-]; activation energy 109 ± 2 kJ/mol; ΔE -10 ± 2 kJ/mol  (ring opening)
2. CCN(C)NC=O; activation energy 145 ± 9 kJ/mol; ΔE -167 ± 2 kJ/mol
3. CCN(C)C(N)=O; activation energy 186 ± 9 kJ/mol; ΔE -325 ± 2 kJ/mol
4. CCN(C)/C=N/O; activation energy 222 ± 2 kJ/mol; ΔE -83 ± 2 kJ/mol

---

**CC1=C(Br)CCC1N**
1. CC1=C(Br)CC=C1.N; activation energy 295 ± 2 kJ/mol; ΔE 53 ± 2 kJ/mol  (loss of ammonia)
2. C[C@]12N[C@H]1CC[C@@H]2Br; activation energy 329 ± 2 kJ/mol; ΔE 59 ± 2 kJ/mol
3. C/C=C(\Br)CCC=N; activation energy 408 ± 2 kJ/mol; ΔE 63 ± 2 kJ/mol
4. CC/C(Br)=C(/C)C=N; activation energy 417 ± 2 kJ/mol; ΔE 50 ± 2 kJ/mol